Easiest reactions found, calculated (gas phase, no zero-point energy; relative to the pair in contact; products in contact; from a machine-learned potential, ±1 kcal/mol)

**C=[N+]([O-])[O-].CS(=O)(=O)c1ccccn1**

| product | barrier (kcal/mol) | reaction energy (kcal/mol) | kind |
|---|---|---|---|
| C=[N+]([O-])OC.O=S([O-])c1ccccn1 | 40.8 | 11.9 | substitution at carbon |